[R]C(=C)C with 1,3-butadiene ([4+2] cycloaddition): computed barriers for 6 substituents R (gas phase, no zero-point energy; relative to separate molecules; lowest routes found; ±0.5 kcal/mol)

R = hydroxymethyl: C=C(C)CO.C=CC=C → CC1(CO)CC=CCC1

| R | barrier relative to R = H (kcal/mol) | reaction energy (kcal/mol) |
|---|---|---|
| H | 0 | -44 |
| tert-butyl | 4 | -39 |
| carboxy | -5 | -42 |
| hydroxymethyl | 0 | -43 |
| amino | 1 | -39 |
| methylthio | 2 | -41 |
(R = H: 24 kcal/mol)